Easiest reactions found, calculated (electronic energies, gas phase; reactants and products apart; closed-shell steps only)

reaction, barrier, reaction energy (kJ/mol)
C/C=C(\C(C)=O)C1CS1>>CC/C(=C\C=S)C(C)=O,237 ± 9,-20 ± 3
C=C=C=CON.SCCC1=[S+][BH2-]1>>C#C/C(=C/ON)C1(CCS)[BH2-][SH+]1,66 ± 4,-135 ± 4
C=C(F)CC(C(C)C)N(C)C>>C=C(F)/C=C/C(C)C.CNC,235 ± 3,56 ± 3
C=C(F)CC(C(C)C)N(C)C>>C[C@H]1C[C@](C)(F)C[C@H]1N(C)C,389 ± 3,-94 ± 3
CC[BH-](CN)[SH+]C(C)(S)CN>>CC(S)CN.CCB(S)CN,205 ± 3,-81 ± 3
C=N/N=C\C(C)(C)C>>C=NN[C]C(C)(C)C,336 ± 2,167 ± 2
C=N/N=C\C(C)(C)C>>CC(C)C.[C-]#[N+]N=C,374 ± 2,140 ± 2
OC[C@]1(O)C[C@@H](O)O1>>C=C(O)CO.O=CO,175 ± 1,8 ± 1
OC[C@]1(O)C[C@@H](O)O1>>O=C(CO)CC(O)O,179 ± 1,-48 ± 1
OC[C@]1(O)C[C@@H](O)O1>>O=CCC(O)(O)CO,180 ± 1,-47 ± 1
OC[C@]1(O)C[C@@H](O)O1>>C=CO.O=C(O)CO,188 ± 1,0 ± 1
OC[C@]1(O)C[C@@H](O)O1>>CC(O)OC(=O)CO,335 ± 9,-97 ± 1
OC[C@]1(O)C[C@@H](O)O1>>CC(O)(CO)OC=O,339 ± 1,-80 ± 1
CCC(C)(C)OC(C)CO>>CC(O)CO.CC=C(C)C,280 ± 2,62 ± 2
CCC(C)(C)OC(C)CO>>C=CCO.CCC(C)(C)O,296 ± 2,76 ± 2
CCC(C)(C)OC(C)CO>>C=C(C)OC(C)(C)CC.O,323 ± 2,50 ± 2
CCC(C)(C)OC(C)CO>>CC[C@]1(C)CC[C@@H](C)O1.O,430 ± 2,-33 ± 2
C/C=C1/C(F)N1C>>C=C/C(=C\F)NC,224 ± 9,-79 ± 2
C/C=C1/C(F)N1C>>CC(F)C1=CN1C,317 ± 2,129 ± 2
CC[C@H]1/C(=N/C)[C@H]1O>>CC/C=C(/C=O)NC,113 ± 2,-142 ± 2
CC[C@H]1/C(=N/C)[C@H]1O>>C=N/C(=C\CC)CO,188 ± 3,-87 ± 2
CC[C@H]1/C(=N/C)[C@H]1O>>CCC/C(C=O)=N/C,291 ± 2,-120 ± 2
CCC(O)(CBr)C(C)=O>>CC[C@]1(CBr)O[C@@]1(C)O,233 ± 3,79 ± 3
CCC(O)(CBr)C(C)=O>>CC/C(=C/Br)C(C)=O.O,289 ± 3,79 ± 3
CCC(O)(CBr)C(C)=O>>C=C(O)C(O)(CC)CBr,295 ± 3,48 ± 3
CCC(O)(CBr)C(C)=O>>C.CCC(=O)CBr.[C-]#[O+],305 ± 3,71 ± 3
CCC(O)(CBr)C(C)=O>>C/C=C(/CBr)C(C)=O.O,308 ± 3,66 ± 3
CCC(O)(CBr)C(C)=O>>CCC(O)(CBr)CC=O,371 ± 9,34 ± 3
CCC(O)(CBr)C(C)=O>>CBr.CCC(=O)C(C)=O,387 ± 3,64 ± 3
C=C1[C@@H]2O[C@H]12>>C=C=CC=O,76 ± 1,-239 ± 1
COC(N)C(C)(C)CS>>CC(C)(C=N)CS.CO,241 ± 3,74 ± 3
COC(N)C(C)(C)CS>>CC(C)(C=O)CS.CN,316 ± 3,47 ± 3
COC(N)C(C)(C)CS>>C=S.COC(N)C(C)C,336 ± 3,119 ± 3
COC(N)C(C)(C)CS>>CC(C)CS.COC=N,426 ± 3,51 ± 3
COC(N)C(C)(C)CS>>C[C@H](S)C(C)(C)[C@H](N)O,462 ± 9,-38 ± 3